Addition: 4 computed examples (electronic energies, gas phase; relative to separate molecules; from a machine-learned potential, ±0.8 kcal/mol)

barrier, reaction energy in kcal/mol
C=C(C)C(=C)F.FCC1=C(S)C1 → C=C(F)C(C)(C)C1(CF)CC1=S: 22.7, -37.0
CCC(F)S.FC1=C(Cl)CN1 → CC[C@@H](F)S[C@]1(F)[NH2+]C[C-]1Cl: 28.1, +18.8
C1=NCNNC1.C=NC1OCP1 → C1NNCC(C/N=C2\OCP2)N1: 30.7, -32.1
C=C(S)B(C)O.FC1C=CN1 → C=C(S)B(C)O[C@@H]1C[C@H](F)N1: 37.8, -27.6